Calculated reaction energies (gas phase, no zero-point energy; relative to separate molecules; machine-learned potential, ±0.7 kcal/mol)

{"reactant": "C=[N+](C)[O-].CC(=O)CC=O", "reactions_kcal_mol": [{"product": "CC(=O)CC1OCN(C)O1", "reaction_energy": -21, "type": "[3+2] cycloaddition"}, {"product": "CN1COC(C)(CC=O)O1", "reaction_energy": -18, "type": "[3+2] cycloaddition"}]}

{"reactant": "C=[N+](C)[O-].O=CCC1CO1", "reactions_kcal_mol": [{"product": "CN(O)CC(=O)CC1CO1", "reaction_energy": -26, "type": "addition"}, {"product": "CN1CC(CC=O)OCO1", "reaction_energy": -44}]}